Calculated start, saddle point and product (gas phase, electronic energies; ±0.4 kcal/mol)

CCCOC(C)C#CCO → CC=C=CCO.CCC=O

Reactant (Å):
C -0.05 1.31 3.05
C -0.83 0.56 1.98
C -0.77 1.31 0.66
O -1.57 0.75 -0.37
C -1.21 -0.56 -0.78
C -2.11 -0.91 -1.95
C 0.21 -0.65 -1.15
C 1.38 -0.71 -1.44
C 2.81 -0.80 -1.76
O 3.59 -1.23 -0.66
H 1.00 1.40 2.77
H -0.10 0.80 4.01
H -0.45 2.32 3.19
H -1.87 0.44 2.28
H -0.41 -0.44 1.86
H 0.27 1.38 0.33
H -1.16 2.32 0.79
H -1.39 -1.27 0.04
H -3.15 -0.84 -1.63
H -1.91 -1.92 -2.29
H -1.94 -0.21 -2.76
H 3.19 0.18 -2.03
H 2.95 -1.46 -2.62
H 3.20 -2.03 -0.31

Transition state (Å), 43.6 kcal/mol above it:
C 0.66 1.21 2.52
C -0.55 0.49 1.94
C -0.84 0.90 0.52
O -1.77 0.29 -0.14
C -1.37 -1.15 -1.11
C -2.31 -0.93 -2.26
C 0.01 -1.09 -1.30
C 0.92 -0.32 -0.87
C 2.40 -0.14 -0.87
O 2.99 -0.51 0.36
H 1.57 0.95 1.98
H 0.81 0.94 3.57
H 0.53 2.29 2.48
H -1.44 0.70 2.54
H -0.41 -0.59 1.96
H 0.33 0.53 -0.12
H -0.74 1.97 0.29
H -1.69 -1.92 -0.42
H -3.29 -0.69 -1.88
H -2.37 -1.84 -2.87
H -1.95 -0.11 -2.89
H 2.66 0.91 -1.02
H 2.82 -0.72 -1.70
H 2.74 -1.42 0.54

Product (Å), at -0.1 kcal/mol:
C -0.55 0.66 2.53
C -1.99 0.39 2.11
C -2.38 1.18 0.89
O -3.05 0.75 -0.02
C -0.37 -1.12 -1.10
C -1.30 -0.91 -2.26
C 0.72 -0.43 -0.88
C 1.83 0.25 -0.70
C 3.16 -0.19 -1.25
O 4.11 -0.41 -0.21
H 0.15 0.33 1.77
H -0.32 0.13 3.46
H -0.39 1.72 2.71
H -2.67 0.70 2.91
H -2.18 -0.67 1.91
H 1.81 1.17 -0.12
H -2.01 2.22 0.87
H -0.64 -1.89 -0.38
H -2.29 -0.63 -1.90
H -1.39 -1.82 -2.84
H -0.93 -0.12 -2.91
H 3.59 0.59 -1.87
H 3.02 -1.08 -1.86
H 3.74 -1.08 0.37

Bond lengths, start to saddle to product (Å; atoms in order): C3-H16 1.09, 1.39, 4.31; O4-C5 1.42, 1.79, 3.44; C8-H16 2.95, 1.28, 1.08